[1,2] hydrogen shift, calculated (gas phase, no zero-point energy; closed-shell steps only; from a machine-learned potential, ±2 kJ/mol)

barrier, reaction energy in kJ/mol
CCC1(C)[SiH2]S1>>CCC1(C)[SiH-][SH+]1  175  124
C=C(N)C(=C)NC#CS>>C=C(N)C(=C)[NH+]=C=C[S-]  183  50
COC1=C=C(Cl)N=NC1>>COC1=C=C(Cl)[N-][NH+]=C1  201  -90
CCCC(C)(C)NO>>CCCC(C)(C)[NH2+][O-]  201  74
C#C/C(C=N)=N\S>>C#C/C(C=N)=[NH+]\[S-]  207  8
S/N=C(\Cl)CC1CN1>>[S-]/[NH+]=C(\Cl)CC1CN1  218  39
C=C(C=C=CN)CC>>C=C(/C=C\[C]N)CC  232  77
C[C@]1([C@@H](F)NO)CN1>>C[C@]1([C@@H](F)NO)[CH-][NH2+]1  289  198
CSN=C(F)F>>[CH2-][SH+]N=C(F)F  318  215
C[C@H]1C(=O)CCO[C@@H]1O>>C[C@H]1C(=O)C[CH-][OH+][C@@H]1O  410  350